Calculated reaction energies (gas phase, no zero-point energy; products apart)

Reactant: C1=NC=NSN=1
Product: N#C/N=C\N=S
Reaction energy: 0.9 ± 2.0 kcal/mol

Reactant: COC(=O)/N=C(/C)N=C=S
Product: COC(=S)/N=C(/C)N=C=O
Reaction energy: 5.2 ± 0.7 kcal/mol

Reactant: COC(=O)/N=C(/C)N=C=S
Product: C=C=NC(=O)OC.N#CS
Reaction energy: 44.8 ± 0.7 kcal/mol

Reactant: COC(=O)/N=C(/C)N=C=S
Product: C=O.CC(N=C=O)N=C=S
Reaction energy: 22.9 ± 0.7 kcal/mol

Reactant: COC(=O)/N=C(/C)N=C=S
Product: C=C=NC(=O)OC.N=C=S
Reaction energy: 36.3 ± 0.7 kcal/mol

Reactant: CCCC(C)(Cl)Cl
Product: CC/C=C(/C)Cl.Cl
Reaction energy: 16.2 ± 0.5 kcal/mol

Reactant: CCCC(C)(Cl)Cl
Product: C=C(Cl)CCC.Cl
Reaction energy: 18.2 ± 0.5 kcal/mol

Reactant: CCCC(C)(Cl)Cl
Product: CC/C=C(\C)Cl.Cl
Reaction energy: 17.5 ± 0.5 kcal/mol

Reactant: CCCC(C)(Cl)Cl
Product: CCCC(Cl)CCl
Reaction energy: 0.3 ± 0.5 kcal/mol